Computed activation energies (gas phase, no zero-point energy; machine-learned potential, ±2 kJ/mol)

reaction, barrier (kJ/mol)
CN(N)C[SiH2]CBr >> C=NC.N[SiH2]CBr  191
CN(N)C[SiH2]CBr >> CN(N)C[SiH](C)Br  222
CN(N)C[SiH2]CBr >> C/N=C/[SiH2]CBr.N  273
CN(N)C[SiH2]CBr >> CN(N)CC[SiH2]Br  276
CN(N)C[SiH2]CBr >> C/N=C\[SiH2]CBr.N  279